Calculated reaction energies (gas phase, no zero-point energy; machine-learned potential, ±0.7 kcal/mol)

reactant: N/C(=[N:1]\CC(=O)Cl)[NH:2]SS
product: N/C([NH:1]CC(=O)Cl)=[N:2]\SS
bonds: broken N2-H3; formed N1-H3
reaction energy: -0.3 kcal/mol

reactant: O=C(Cl)C/N=C(\[NH2:1])[NH:2]SS
product: O=C(Cl)C/N=C(\[NH3+:1])[N-:2]SS
bonds: broken N2-H3; formed N1-H3
reaction energy: 40.0 kcal/mol

reactant: O=C(Cl)C/N=C(\[NH2:1])[NH:2]SS
product: O=C(Cl)C[N-]C(=[NH:1])[NH2+:2]SS
bonds: broken N1-H3; formed N2-H3
reaction energy: 42.5 kcal/mol